Ring closure (ring of 6), calculated (gas phase, no zero-point energy; closed-shell steps only)

barrier, reaction energy in kcal/mol
C=C/C(F)=C(\C=O)CN → NCC1=COCC=C1F: 22.4 ± 0.6, 0.5 ± 0.6
C=C/N=C\C(C)=C\C → CC1=CN=CCC1C: 48.4 ± 2.2, -23.1 ± 0.6
C=N/C(C)=N\C=N → CC1=NCNC=N1: 23.9 ± 0.5, -20.9 ± 0.5
C=C=C=C(N)/C(C)=C\C → CC1=C(N)C#CCC1C: 56.5 ± 0.6, 15.6 ± 0.7
C#C/C(=C\C=C)CC → CCC1=C=CCC=C1: 38.4 ± 0.4, 12.5 ± 0.3
C=C/C(F)=C(\C=O)CN → [O-]/C=C1\C[NH2+]CC=C1F: 56.3 ± 0.7, 19.0 ± 0.6